Lowest calculated barriers found (gas phase, electronic energies; relative to separate molecules; products apart, ions in contact; closed-shell steps only; from a machine-learned potential)

Start: C[C@H](CF)[C@@]1(C=O)CCS1
* C/C(CF)=C(\C=O)CCS, barrier 46.5 ± 2.1 kcal/mol, ΔE = 1.6 ± 0.7 kcal/mol
* C=C(C=O)C(C)CF.C=S, barrier 53.5 ± 2.1 kcal/mol, ΔE = 28.2 ± 0.7 kcal/mol  (retro-[2+2] cycloaddition)
* CC(CF)/C(=C/O)CC=S, barrier 59.2 ± 2.1 kcal/mol, ΔE = 10.3 ± 0.7 kcal/mol
* C=C.CC(CF)C(=S)C=O, barrier 63.6 ± 2.1 kcal/mol, ΔE = 27.5 ± 0.7 kcal/mol  (retro-[2+2] cycloaddition)

* * *

Start: OCCC1CC[SiH2]1
* C1CCO[SiH2]CC1, barrier 57.5 ± 0.5 kcal/mol, ΔE = -43.1 ± 0.5 kcal/mol
* CC[SiH2]/C=C/CO, barrier 65.7 ± 2.1 kcal/mol, ΔE = -2.5 ± 0.5 kcal/mol
* C=CC1CC[SiH2]1.O, barrier 74.0 ± 0.5 kcal/mol, ΔE = 11.5 ± 0.5 kcal/mol  (loss of water)
* CC[C@H]1CC[Si@H]1O, barrier 78.3 ± 0.5 kcal/mol, ΔE = -42.7 ± 0.5 kcal/mol
* C=O.CC1CC[SiH2]1, barrier 92.3 ± 0.5 kcal/mol, ΔE = 19.8 ± 0.5 kcal/mol  (loss of formaldehyde)

* * *

Start: C=C(S)C#C/N=N/CC
* C=C1SC1=C=NNCC, barrier 32.2 ± 0.7 kcal/mol, ΔE = 7.2 ± 0.7 kcal/mol
* CCN1CC(S)=C=C=N1, barrier 50.4 ± 0.6 kcal/mol, ΔE = 30.9 ± 0.6 kcal/mol  (ring closure (ring of 6))
* CC/N=N/C#CC(C)=S, barrier 54.8 ± 0.6 kcal/mol, ΔE = -4.5 ± 0.6 kcal/mol  ([1,3] hydrogen shift)

* * *

Start: C[C@H]1P[C@]1(C)F.N[C@]12CS[C@H]1C2
* C[C@H]1P([C@H]2C[C@@]2(N)CS)[C@]1(C)F, barrier 55.0 ± 0.9 kcal/mol, ΔE = -29.4 ± 0.8 kcal/mol

* * *

Start: C=C(N)C(=N)C=S
* N=C1C(=[NH2+])CC1[S-], barrier 48.1 ± 0.5 kcal/mol, ΔE = 46.4 ± 0.5 kcal/mol  (ring closure (ring of 4))
* C=C1NSCC1=N, barrier 67.4 ± 2.1 kcal/mol, ΔE = 2.5 ± 0.5 kcal/mol
* CC(=N)C(=N)C=S, barrier 69.0 ± 0.5 kcal/mol, ΔE = -2.5 ± 0.5 kcal/mol  ([1,3] hydrogen shift)

* * *

Start: CC(=S)CC#N.O=C=CS
* C/C(=C/C#N)SC(=O)CS, barrier 26.3 ± 0.7 kcal/mol, ΔE = -31.5 ± 0.7 kcal/mol  (addition)
* CC(=S)CC(=N)C(=O)C=S, barrier 30.1 ± 0.7 kcal/mol, ΔE = -9.4 ± 0.7 kcal/mol  (addition)

* * *

Start: N#CCC([O-])CCCl
* C=C.N#CCC=O.[Cl-], barrier 30.2 ± 0.6 kcal/mol, ΔE = -2.9 ± 0.6 kcal/mol
* N#CCCC([O-])CCl, barrier 67.0 ± 0.6 kcal/mol, ΔE = -0.8 ± 0.6 kcal/mol

* * *

Start: CC1=COC(C)=CC1
* C#CC.C=CC(C)=O, barrier 72.1 ± 0.3 kcal/mol, ΔE = 43.1 ± 0.3 kcal/mol  (retro-[4+2] cycloaddition)
* C=C=CCC(C)C=O, barrier 78.0 ± 2.0 kcal/mol, ΔE = 26.1 ± 0.3 kcal/mol
* C[C@H]1C=C[C@@]2(C)O[C@@H]12, barrier 79.7 ± 0.3 kcal/mol, ΔE = 14.5 ± 0.3 kcal/mol
* CC1=CC[C@]2(C)O[C@H]12, barrier 80.6 ± 0.3 kcal/mol, ΔE = 12.1 ± 0.3 kcal/mol
* C=C1OC[C@]2(C)C[C@H]12, barrier 85.3 ± 0.4 kcal/mol, ΔE = 13.9 ± 0.3 kcal/mol
* C=C1CC[C@]2(C)O[C@H]12, barrier 91.0 ± 0.4 kcal/mol, ΔE = 11.6 ± 0.3 kcal/mol
* C=C(C)/C=C\C(C)=O, barrier 107.3 ± 0.3 kcal/mol, ΔE = 7.2 ± 0.3 kcal/mol

* * *

Start: C=C1OCOC12CN2C
* C=NCC1=C(C)OCO1, barrier 32.0 ± 0.6 kcal/mol, ΔE = -13.2 ± 0.6 kcal/mol
* C=NC1(C)OCOC1=C, barrier 61.5 ± 0.7 kcal/mol, ΔE = -19.6 ± 0.6 kcal/mol

* * *

Start: CC(=O)OCOC(=O)/C=C/CCO
* CC(=O)OC=O.O=C=CCCCO, barrier 60.6 ± 0.6 kcal/mol, ΔE = 26.7 ± 0.5 kcal/mol
* CC(=O)OCO/C(O)=C/[C@H]1C[C@H]1O, barrier 72.9 ± 0.6 kcal/mol, ΔE = 31.9 ± 0.5 kcal/mol
* C=C=O.O=C(/C=C/CCO)OCO, barrier 75.8 ± 0.5 kcal/mol, ΔE = 34.3 ± 0.5 kcal/mol  (loss of ketene)
* CC(=O)OCOC(=O)C1CCCO1, barrier 80.8 ± 0.5 kcal/mol, ΔE = -5.6 ± 0.5 kcal/mol

* * *

Start: CC[C@H]1[C@@](C)(CC)[C@@]1([SiH3])S
* CCCC(C)(CC)C([SiH3])=S, barrier 61.1 ± 2.1 kcal/mol, ΔE = -3.7 ± 0.7 kcal/mol
* CCCC(C)(CC)C(=[SiH2])S, barrier 61.6 ± 2.1 kcal/mol, ΔE = 14.7 ± 0.7 kcal/mol
* CC[C@@H]1[C@H]([SiH2]S)[C@]1(C)CC, barrier 65.2 ± 0.7 kcal/mol, ΔE = -25.6 ± 0.7 kcal/mol
* C/C=C(/C)[C@H](CC)[C@H]([SiH3])S, barrier 82.7 ± 0.7 kcal/mol, ΔE = -4.3 ± 0.7 kcal/mol
* CC[C@@H]1C(=S)[C@]1(C)CC.[SiH4], barrier 83.1 ± 0.7 kcal/mol, ΔE = 36.2 ± 0.7 kcal/mol

* * *

Start: COC(Cl)=C(C)C
* CC(C)(C)C(=O)Cl, barrier 74.5 ± 2.1 kcal/mol, ΔE = -30.4 ± 0.5 kcal/mol  ([1,3] shift of a group)
* C.C=C=C(Cl)OC, barrier 110.7 ± 2.1 kcal/mol, ΔE = 39.6 ± 0.5 kcal/mol  (loss of methane)